Lowest calculated barriers found (gas phase, no zero-point energy; relative to separate molecules; products apart, ions in contact; closed-shell steps only)

{
  "reactant": "CCC[NH2+][B-](F)(F)F",
  "reactions_kcal_mol": [
    {
      "product": "CCCNB(F)F.F",
      "reaction_energy": 31.7,
      "barrier": 42.7,
      "error": 0.6,
      "type": "loss of hydrogen fluoride"
    },
    {
      "product": "C=CC.F.NB(F)F",
      "reaction_energy": 48.0,
      "barrier": 74.3,
      "error": 0.6
    },
    {
      "product": "CC/C=[NH+]/[B-](F)(F)F.[H][H]",
      "reaction_energy": 33.0,
      "barrier": 98.0,
      "error": 0.6,
      "type": "loss of hydrogen"
    },
    {
      "product": "C.C/C=[NH+]\\[B-](F)(F)F",
      "reaction_energy": 17.4,
      "barrier": 98.7,
      "error": 0.7,
      "type": "loss of methane"
    }
  ]
}

* * *

{
  "reactant": "COC(=O)C1CO1.[CH2-][S+](C)C",
  "reactions_kcal_mol": [
    {
      "product": "CO/C([O-])=C1/CO1.C[S+](C)C",
      "reaction_energy": 22.3,
      "barrier": 26.8,
      "error": 0.8,
      "type": "hydrogen transfer between molecules"
    },
    {
      "product": "[CH2-][S+](C)CC(O)(OC)C1CO1",
      "reaction_energy": -1.1,
      "barrier": 74.4,
      "error": 0.8,
      "type": "addition"
    },
    {
      "product": "[CH2-][S+](C)COC(OC)C1CO1",
      "reaction_energy": 14.5,
      "barrier": 79.2,
      "error": 0.8,
      "type": "addition"
    }
  ]
}

* * *

{
  "reactant": "C=NC1=C(C)OCSN1",
  "reactions_kcal_mol": [
    {
      "product": "C=C1OCSN/C1=N/C",
      "reaction_energy": -2.4,
      "barrier": 33.1,
      "error": 0.7,
      "type": "[1,5] hydrogen shift"
    },
    {
      "product": "C=NC(=N)C(C)=O.C=S",
      "reaction_energy": 7.9,
      "barrier": 33.7,
      "error": 0.7,
      "type": "retro-[4+2] cycloaddition"
    },
    {
      "product": "CC12CN=C1NSCO2",
      "reaction_energy": 0.8,
      "barrier": 39.5,
      "error": 0.7,
      "type": "ring closure (ring of 4)"
    },
    {
      "product": "C=NC(=N)C(C)OC=S",
      "reaction_energy": -11.5,
      "barrier": 50.4,
      "error": 0.7
    }
  ]
}

* * *

{
  "reactant": "C=NC(=O)CC.OCCCCS",
  "reactions_kcal_mol": [
    {
      "product": "CC/C(O)=N/COCCCCS",
      "reaction_energy": -16.0,
      "barrier": 7.8,
      "error": 0.8,
      "type": "addition"
    }
  ]
}

* * *

{
  "reactant": "C#C[C@@H]1C[C@H]2OC[C@@H]12",
  "reactions_kcal_mol": [
    {
      "product": "C#CC(C=C)CC=O",
      "reaction_energy": -22.7,
      "barrier": 53.2,
      "error": 0.3
    },
    {
      "product": "C#C[C@@H]1C=C[C@H]1CO",
      "reaction_energy": -6.6,
      "barrier": 63.2,
      "error": 0.3
    },
    {
      "product": "C#CC1C=CC1.C=O",
      "reaction_energy": 14.1,
      "barrier": 64.1,
      "error": 2.1,
      "type": "retro-[2+2] cycloaddition"
    }
  ]
}

* * *

{
  "reactant": "CC1C/C1=C(/F)N=S",
  "reactions_kcal_mol": [
    {
      "product": "C/C=C1/CSN=C1F",
      "reaction_energy": -54.3,
      "barrier": 20.0,
      "error": 2.1,
      "type": "[1,5] shift of a group"
    },
    {
      "product": "CC1C=C1/C(F)=N\\S",
      "reaction_energy": -3.9,
      "barrier": 22.6,
      "error": 2.1,
      "type": "[1,5] hydrogen shift"
    },
    {
      "product": "F/C(=N/S)[C@]12C[C@H]1C2",
      "reaction_energy": -11.7,
      "barrier": 49.6,
      "error": 2.1
    }
  ]
}

* * *

{
  "reactant": "CS[C@@]12C[C@@H]1C=C2F",
  "reactions_kcal_mol": [
    {
      "product": "CSC1=C(F)C=CC1",
      "reaction_energy": -43.6,
      "barrier": 24.2,
      "error": 2.1,
      "type": "ring opening"
    },
    {
      "product": "C=C1CC(F)=C1SC",
      "reaction_energy": -19.9,
      "barrier": 62.9,
      "error": 2.1
    }
  ]
}

* * *

{
  "reactant": "CN1N[SiH]1C.C[C@@H]1[C@H]2O[C@@]12F",
  "reactions_kcal_mol": [
    {
      "product": "CC1COC1(F)[N+]1(C)N[Si-]1C",
      "reaction_energy": -64.6,
      "barrier": 7.8,
      "error": 0.8
    }
  ]
}

* * *

{
  "reactant": "C=C(O)C(CC)CC=O",
  "reactions_kcal_mol": [
    {
      "product": "C=C1O[C@@H](O)C[C@H]1CC",
      "reaction_energy": -5.6,
      "barrier": 43.2,
      "error": 0.4
    },
    {
      "product": "C=COC/C(O)=C/CC",
      "reaction_energy": 17.6,
      "barrier": 55.5,
      "error": 0.4,
      "type": "[3,3] sigmatropic shift"
    },
    {
      "product": "C=C(O)C(/C=C\\O)CC",
      "reaction_energy": 8.3,
      "barrier": 58.5,
      "error": 0.4
    },
    {
      "product": "CCC(CC=O)C(C)=O",
      "reaction_energy": -12.6,
      "barrier": 60.0,
      "error": 0.4,
      "type": "[1,3] hydrogen shift"
    },
    {
      "product": "CC[C@@H]1C=CO[C@]1(C)O",
      "reaction_energy": -6.5,
      "barrier": 61.9,
      "error": 0.4
    }
  ]
}

* * *

{
  "reactant": "CB1CC1(Cl)CCl",
  "reactions_kcal_mol": [
    {
      "product": "C=C(Cl)CB(C)Cl",
      "reaction_energy": -49.8,
      "barrier": 10.9,
      "error": 0.5
    },
    {
      "product": "CBC/C(Cl)=C\\Cl",
      "reaction_energy": -10.6,
      "barrier": 23.8,
      "error": 0.5
    },
    {
      "product": "CB1C=C1CCl.Cl",
      "reaction_energy": 1.8,
      "barrier": 51.8,
      "error": 0.5,
      "type": "loss of hydrogen chloride"
    }
  ]
}

* * *

{
  "reactant": "CNCC(C)(C)NN",
  "reactions_kcal_mol": [
    {
      "product": "C.CNC/C(C)=N\\N",
      "reaction_energy": 7.9,
      "barrier": 89.5,
      "error": 2.1,
      "type": "loss of methane"
    },
    {
      "product": "CC(C)=NN.CNC",
      "reaction_energy": 12.3,
      "barrier": 101.5,
      "error": 0.6,
      "type": "loss of dimethylamine"
    },
    {
      "product": "C=NC.CC(C)NN",
      "reaction_energy": 21.7,
      "barrier": 105.6,
      "error": 0.6
    }
  ]
}

* * *

{
  "reactant": "CC/C(=N/[C@@H](C)O)[C@](O)(S)Br",
  "reactions_kcal_mol": [
    {
      "product": "Br.CC/C(=N/C(C)O)C(O)=S",
      "reaction_energy": 2.0,
      "barrier": 23.4,
      "error": 0.8,
      "type": "loss of hydrogen bromide"
    },
    {
      "product": "CC/C(=N/C(C)O)C(=O)Br.S",
      "reaction_energy": 1.6,
      "barrier": 51.1,
      "error": 0.8,
      "type": "loss of hydrogen sulfide"
    },
    {
      "product": "CCC(/N=C(\\C)O)=C(\\O)Br.S",
      "reaction_energy": 4.1,
      "barrier": 61.5,
      "error": 0.8,
      "type": "loss of hydrogen sulfide"
    },
    {
      "product": "C.CC/C(=N/C=O)C(O)(S)Br",
      "reaction_energy": 5.9,
      "barrier": 86.8,
      "error": 0.8,
      "type": "loss of methane"
    }
  ]
}